Reactions found by calculation (gas phase, no zero-point energy; relative to separate molecules; closed-shell steps only)

C[OH:3].N#C[CH:2]=[CH2:1]>>C[O:3][CH2:1][CH2:2]C#N
broken O3–H4; formed C1–O3, C2–H4
ΔE = -72 ± 2 kJ/mol; Ea = 188 ± 2 kJ/mol

C=C[C:1]#[N:2].C[OH:3]>>C=C[C:1](=[NH:2])[O:3]C
broken O3–H4; formed C1–O3, N2–H4
ΔE = -59 ± 2 kJ/mol; Ea = 213 ± 2 kJ/mol

C[OH:3].N#C[CH:2]=[CH2:1]>>C[O:3][CH:2](C#N)[CH3:1]
broken O3–H4; formed C1–H4, C2–O3
ΔE = -71 ± 2 kJ/mol; Ea = 232 ± 2 kJ/mol

C=C[C:1]#[N:2].[CH3:3][OH:4]>>C=C/[C:1](=[N:2]/[CH3:3])[OH:4]
broken C3–O4; formed C1–O4, N2–C3
ΔE = -67 ± 2 kJ/mol; Ea = 333 ± 2 kJ/mol

C(C=[CH2:1])#[N:2].O[CH3:3]>>O[CH2:3][CH2:1]C=C=[NH:2]
broken C3–H4; formed C1–C3, N2–H4
ΔE = -3 ± 2 kJ/mol; Ea = 339 ± 9 kJ/mol


C[C:4]1=[N:3][SiH]([BH:2][CH3:1])SC1>>C[C:4]1([CH3:1])CS[SiH]2[BH:2][N:3]21
broken C1–B2; formed C1–C4, B2–N3
ΔE = +10 ± 2 kJ/mol; Ea = 216 ± 2 kJ/mol

CB[SiH]1SCC([CH3:2])=[N:1]1>>CB[SiH]1SCC(=[CH2:2])[NH:1]1
broken C2–H3; formed N1–H3
ΔE = +20 ± 2 kJ/mol; Ea = 290 ± 2 kJ/mol


C/[CH:1]=[CH:2]/C#N.[PH3:3]>>C[CH:1]([CH2:2]C#N)[PH2:3]
broken P3–H4; formed C1–P3, C2–H4
ΔE = -95 ± 2 kJ/mol; Ea = 193 ± 2 kJ/mol

C/C=C/[C:1]#[N:2].[PH3:3]>>C/C=C/[C:1](=[NH:2])[PH2:3]
broken P3–H4; formed C1–P3, N2–H4
ΔE = -18 ± 2 kJ/mol; Ea = 223 ± 2 kJ/mol

C/[CH:1]=C/C#[N:2].[PH3:3]>>C[CH:1](C=C=[NH:2])[PH2:3]
broken P3–H4; formed C1–P3, N2–H4
ΔE = +18 ± 2 kJ/mol; Ea = 242 ± 2 kJ/mol


CC1OSC[CH2:1]1.CNC/[CH:3]=[N:2]/C>>CNC[C@H:3]([C@@H:1]1CSO[C@H]1C)[NH:2]C
broken C1–H4; formed C1–C3, H4–N2
ΔE = -71 ± 4 kJ/mol; Ea = 352 ± 4 kJ/mol